Loss of hydrogen cyanide: 9 computed examples (gas phase, electronic energies; products apart; closed-shell steps only; from a machine-learned potential)

(barrier, reaction energy; kJ/mol)
N#CC(O)/C=C/C=O | C#N.O=C=C/C=C\O | 372 ± 2 | 84 ± 2
C=NO[C@](C)([C@H](C)N)N(C)O | C#N.C[C@H](N)[C@@](C)(O)N(C)O | 246 ± 9 | -121 ± 3
C=N[C@H]1C2=C[C@@H]21 | C#N.C1=C2CC12 | 126 ± 2 | -6 ± 2
CNCCC/N=C\F | C#N.CNCCCF | 350 ± 2 | 45 ± 2
C#CN/C(=C/O)NN=C | C#CN/C(N)=C/O.C#N | 268 ± 3 | -57 ± 3
CCC(C)(C=N)N=N | C#N.CC/C(C)=N\N | 125 ± 2 | 8 ± 2
C#CC1(N=C)C=CCP1 | C#N.C=C=C1C=CCP1 | 166 ± 3 | -27 ± 3
CCC(C)(C=N)N=N | C#N.CC/C(C)=N/N | 126 ± 2 | 5 ± 2
C=NSC(=C)C(O)CC | C#N.CCC(O)C(C)=S | 155 ± 3 | -33 ± 3